Loss of ethane: 12 computed examples (electronic energies, gas phase; products apart; closed-shell steps only; machine-learned potential)

(barrier, reaction energy; kJ/mol)
B/C=C/C(O)(CC)CC>>B/C=C/C(=O)CC.CC  375 ± 3  +51 ± 3
CCC(C)(CF)CC=N>>C/C(=C\C=N)CF.CC  429 ± 3  +83 ± 3
CC[C@H]1C(Br)=NC[C@H]1N>>CC.NC1C=NC(Br)=C1  346 ± 9  +113 ± 3
C#CC/C(=N/CN)NCC>>C#CCC(=N)/N=C/N.CC  303 ± 3  +6 ± 3
CCOCN(C)C>>CC.CN(C)C=O  397 ± 2  -64 ± 2
C=C[C@](C)(N)[C@@](O)(CC)NC>>C=CC(C)(N)C(=O)NC.CC  312 ± 3  -38 ± 3
C=NC(C)(O)CC>>C=NC(C)=O.CC  356 ± 2  +36 ± 2
CCC(=O)/N=C(\N)CC>>CC.CCC(=N)N=C=O  286 ± 3  +89 ± 3
CC[N+]1(C)[BH2-]C(N)(O)C1>>CC.CN1BC(N)(O)C1  372 ± 3  -3 ± 3
CCOCN(C)C(O)CC>>CC.CCOCN(C)C=O  346 ± 3  -2 ± 3
C=C=C=C(O)CC>>C=C=C=C=O.CC  379 ± 1  +65 ± 1
CC[C@H](C)[C@@](C)(F)NCN>>C=CC(C)(F)NCN.CC  489 ± 3  +101 ± 3